Isomers by computed energy, kJ/mol (gas phase, electronic energies; best shapes found; from a machine-learned potential)

isomer,energy
C=C=C[C@@]1(CC)S[C@@H](N)[C@@H]1F,0
C=C=C[C@@]1(CC)S[C@@]1(F)CN,13 ± 3
C=C=CC(S)(CC)/C(F)=C/N,26 ± 3

isomer,energy
C#C/N=C(C)\C=C\C,0
CC1=CC(C)C=C=N1,29 ± 2
C=C=NC(C)=C=CC,38 ± 2

isomer,energy
C/C(S)=C/S,0
C[C@@H]1S[C@H]1S,3 ± 2
CC(S)C=S,8 ± 1
C/C(S)=C\S,8 ± 1
CC(=[SH+])C[S-],186 ± 8

isomer,energy
N=CC=O,0
N=C=CO,93 ± 1
N=C[C]O,213 ± 1
OC1=CN1,262 ± 1

isomer,energy
C=C1S[C@@](C)(SC=N)[C@@H]1OC,0
C=C(SC=N)S/C(C)=C/OC,8 ± 3
C=C(S)C(OC)C(=C)SC=N,23 ± 3

isomer,energy
C[C@@H]1[C@H](P)CS[C@@]1(O)Cl,0
C[C@@H](C(=O)Cl)[C@](C)(P)S,5 ± 3
C[C@@H]1[C@](C)(P)S[C@@]1(O)Cl,44 ± 3
CC(=P)[C@@H](C)[C@@](O)(S)Cl,64 ± 3
C=C(P)[C@@H](C)[C@@](O)(S)Cl,73 ± 3